Lowest calculated barriers found (gas phase, no zero-point energy; relative to the pair in contact; products in contact; closed-shell steps only)

reaction, barrier, reaction energy (kJ/mol)
COC/C=C/C(=O)OC.[Cl-] -> CCl.COC(=O)/C=C/C[O-] | 175 ± 3 | 152 ± 3
COC/C=C/C(=O)OC.[Cl-] -> C=CCC(=O)OC.C=O.[Cl-] | 289 ± 9 | 8 ± 3
COC/C=C/C(=O)OC.[Cl-] -> COC/C=C\Cl.CO[C-]=O | 381 ± 3 | 278 ± 3
COC(=O)/C=C/P(C)C.[Cl-] -> CCl.CO/C([O-])=C/C=P/C | 188 ± 3 | 132 ± 3
COC(=O)/C=C/P(C)C.[Cl-] -> COC(=O)/C=C/P(C)Cl.[CH3-] | 311 ± 9 | 274 ± 9
COC(=O)/C=C/P(C)C.[Cl-] -> CCl.CO/C([O-])=C\C=P\C | 325 ± 9 | 136 ± 3
COC(=O)/C=C/Cc1ccccc1.[Cl-] -> CCl.O=C([O-])/C=C/Cc1ccccc1 | 266 ± 4 | 29 ± 4
COC(=O)/C=C/Cc1ccccc1.[Cl-] -> ClCc1ccccc1.[CH-]=CC(=O)OC | 434 ± 9 | 284 ± 4
COC(=O)/C=C/C(=O)O.[Cl-] -> CCl.O=C([O-])/C=C/C(=O)O | 76 ± 3 | 8 ± 3
COC(=O)/C=C/C(=O)O.[Cl-] -> C=[O+][C-](O)/C=C/C(=O)O.[Cl-] | 214 ± 9 | 163 ± 9